Calculated reactions, lowest barriers found (gas phase, electronic energies; products apart; closed-shell steps only; from a machine-learned potential)

**CCOC#C/N=C(/F)Cl**
→ C=C.O=C=C/N=C(/F)Cl: energy change -0.56 ± 0.03 eV, barrier 1.43 ± 0.03 eV
→ FC1(Cl)CCOC#CN1: energy change 0.87 ± 0.03 eV, barrier 5.41 ± 0.03 eV

* * *

**Cl[C@@H]1O[C@@H]2CO[C@H]1CO2**
→ Cl.O=CC1COC=CO1: energy change 0.78 ± 0.03 eV, barrier 2.51 ± 0.03 eV
→ O[C@@H](Cl)[C@@H]1COC=CO1: energy change 0.23 ± 0.03 eV, barrier 2.71 ± 0.03 eV
→ OC[C@@H]1OC=CO[C@H]1Cl: energy change 0.37 ± 0.03 eV, barrier 3.36 ± 0.03 eV
→ O=C[C@@H]1OCCO[C@H]1Cl: energy change 0.14 ± 0.03 eV, barrier 3.96 ± 0.09 eV
→ ClC[C@@]12CO[C@@H](CO1)O2: energy change -0.05 ± 0.03 eV, barrier 4.53 ± 0.03 eV

* * *

**OCC1=CNC1**
→ C=C(C=N)CO: energy change -1.03 ± 0.02 eV, barrier 1.27 ± 0.02 eV
→ OCC1C=[NH+][CH-]1: energy change 1.46 ± 0.02 eV, barrier 2.46 ± 0.02 eV
→ C=C1CNC1O: energy change -0.42 ± 0.02 eV, barrier 2.49 ± 0.02 eV